[4+2] cycloaddition, calculated reaction energy and barrier (gas phase, no zero-point energy; relative to separate molecules; machine-learned potential, ±0.03 eV)

reaction energy, barrier in eV
C=C(Br)C#CS.N=CC(=O)C=O | O=CC(=O)C1CC(Br)=C=C(S)N1 | -1.03 | 0.64
C=CC(=C)C.CC(=O)CC=N | CC(=O)CC1CC(C)=CCN1 | -1.48 | 1.08
C=C(Br)C#CS.N=CC(=O)C=O | N=CC1(C=O)CC(Br)=C=C(S)O1 | -0.38 | 1.08
C1=CCC=C1.CC(=N)Br | C[C@]1(Br)N[C@@H]2C=C[C@H]1C2 | -0.60 | 1.09
C=CC=C.N=CCC1CO1 | C1=CC[C@H](C[C@@H]2CO2)NC1 | -1.38 | 1.10
C=CC=C.CC=N | CC1CC=CCN1 | -1.36 | 1.24
C=CC(=C)C.CC(=N)C1CCC1 | CC1=CCNC(C)(C2CCC2)C1 | -1.23 | 1.28
C=CC(=C)C.CSC(C)=N | CSC1(C)CC(C)=CCN1 | -1.12 | 1.44
CC(=N)CO.c1ccoc1 | C[C@]1(CO)N[C@@H]2C=C[C@H]1O2 | 0.02 | 1.44
CC(=N)C=O.c1ccncc1 | C[C@]1(C=O)N[C@@H]2C=C[C@H]1N=C2 | 0.38 | 1.45
CC(=N)[SiH3].Nc1ccccc1 | C[C@]1([SiH3])N[C@H]2C=C[C@@H]1C=C2N | 0.70 | 1.66
CC=N.c1ccncc1 | CC1NC2C=CN1C=C2 | 1.13 | 1.77